Addition: 6 computed examples (electronic energies, gas phase; relative to separate molecules; machine-learned potential, ±0.03 eV)

reaction energy, barrier in eV
C/N=C/C(N)O.SPC1=CC1 | C=N[C@@H]([C@H]1C[C@@H]1PS)[C@H](N)O | -1.96 | 1.11
N/N=C/SS.OP1CC=C1Cl | N/N=C/SS[C@@H]1CP(O)[C@H]1Cl | -1.20 | 2.24
OC1CCO1.S=CC1C=CC1 | S[C@@H](O[C@@H]1CCO1)[C@@H]1C=CC1 | -0.66 | 1.25
COC(C)[SiH3].Cn1cnnc1 | CO[C@@H](C)[SiH2][C@@H]1N=NCN1C | 0.29 | 1.85
C=C1CSN1C.C=C1NC1=O | C=C1N=C1OCC1CSN1C | -0.24 | 2.02
CC1=C(Br)CO1.CNc1ncoc1Br | C=C1OC[C@@]1(Br)[C@@H]1NC(NC)=C(Br)O1 | -0.19 | 1.65